Reactions found by calculation (gas phase, electronic energies; products apart; closed-shell steps only; from a machine-learned potential)

C=CCC1C[NH+:1]1[BH2-:2]C → C=CCC1C[N:1]1[BH:2]C.[H:3][H:4] (loss of hydrogen): broken N1-H3, B2-H4; formed H3-H4; Ea = 44.0 ± 0.6 kcal/mol; reaction energy 6.0 ± 0.6 kcal/mol

C=CCC1C[NH+:1]1[BH2-:3][CH3:2] → C=CCC1C[N:1]1[BH2:3].[CH4:2] (loss of methane): broken N1-H4, C2-B3; formed H4-C2; Ea = 49.5 ± 0.6 kcal/mol; reaction energy 0.9 ± 0.6 kcal/mol

C=CC[CH:2]1C[NH+:1]1[BH2-:3]C → C=CC[CH2:2]C[NH:1][BH:3]C (rearrangement): broken N1-C2, B3-H4; formed C2-H4; Ea = 54.9 ± 0.6 kcal/mol; reaction energy -47.0 ± 0.6 kcal/mol

C=CCC1[CH2:1][NH+:2]1[BH2-:3]C → C=CCC([CH3:1])[NH:2][BH:3]C (rearrangement): broken C1-N2, B3-H4; formed C1-H4; Ea = 55.0 ± 0.6 kcal/mol; reaction energy -49.5 ± 0.6 kcal/mol

C=CC[CH:3]1[CH2:1][NH+:2]1[BH2-:4]C → C=CC[CH:3]=[CH2:1].C[BH:4][NH2:2] (fragmentation): broken C1-N2, N2-C3, B4-H5; formed N2-H5; Ea = 57.8 ± 0.6 kcal/mol; reaction energy -29.4 ± 0.6 kcal/mol

C[BH2-][NH+:1]1CC1C[CH:2]=[CH2:3] → C[BH2-][N+:1]12CC1C[CH:2]2[CH3:3] (rearrangement): broken N1-H4; formed N1-C2, C3-H4; Ea = 76.8 ± 0.6 kcal/mol; reaction energy 3.0 ± 0.6 kcal/mol

C[CH:1](C)[CH:2](C)[SiH2:3]O → C[C:1](C)=[CH:2]C.O[SiH3:3] (fragmentation): broken C1-H4, C2-Si3; formed Si3-H4; Ea = 63.9 ± 0.5 kcal/mol; reaction energy 27.6 ± 0.5 kcal/mol

CC(C)C([CH3:1])[SiH2:2]O → CC(C)[C@H]1[CH2:1][Si@@H:2]1O.[H:3][H:4] (loss of hydrogen): broken C1-H3, Si2-H4; formed C1-Si2, H3-H4; Ea = 87.2 ± 0.5 kcal/mol; reaction energy 44.2 ± 0.5 kcal/mol

C[CH:1]([CH3:2])[CH:3](C)[SiH2]O → C/[CH:1]=[C:3](\C)[SiH2]O.[CH4:2] (loss of methane): broken C1-C2, C3-H4; formed C2-H4; Ea = 91.3 ± 2.1 kcal/mol; reaction energy 16.2 ± 0.5 kcal/mol

C[CH:1](C)[CH:2](C)[SiH2:3]O → C[CH:1](C)[SiH:3](O)[CH2:2]C (rearrangement): broken C1-C2, Si3-H4; formed C1-Si3, C2-H4; Ea = 101.6 ± 2.1 kcal/mol; reaction energy -9.1 ± 0.5 kcal/mol

CC([CH3:1])[CH:2](C)[SiH2:3]O → CC([CH2:1][SiH2:3]O)[CH2:2]C (rearrangement): broken C1-H4, C2-Si3; formed C1-Si3, C2-H4; Ea = 103.1 ± 0.5 kcal/mol; reaction energy -1.2 ± 0.5 kcal/mol

C=CC(=O)S[NH:1]C(C)(C)[NH2:2] → C=CC(=O)S[N-:1]C(C)(C)[NH3+:2] ([1,3] hydrogen shift): broken N1-H3; formed N2-H3; Ea = 42.1 ± 0.7 kcal/mol; reaction energy 25.0 ± 0.7 kcal/mol

C=CC(=O)SN[C:1](C)([CH3:2])[NH2:3] → C=CC(=O)SN[C:1](C)=[CH2:2].[NH3:3] (loss of ammonia): broken C1-N3, C2-H4; formed N3-H4; Ea = 77.7 ± 0.7 kcal/mol; reaction energy 17.9 ± 0.7 kcal/mol

C=CC(=O)S[NH:1][C:2](C)(N)[CH3:3] → C=CC(=O)S/[N:1]=[C:2](\C)N.[CH4:3] (loss of methane): broken N1-H4, C2-C3; formed C3-H4; Ea = 92.2 ± 0.7 kcal/mol; reaction energy 6.9 ± 0.7 kcal/mol